Calculated relative energies of isomers, kcal/mol (gas phase, electronic energies; best shapes found)

B=N/C=C(\C)[SiH2]CC < CC1([SiH3])C=NBCC1 < B=N/C=C(\C)CC[SiH3] < B/N=C\C1(C)CC[SiH2]1
0, 3 ± 1, 8 ± 1, 10 ± 1

C[C@@H]1CC(=N)C[C@H]1C < C[C@@H]1C=C(N)C[C@H]1C < C[C@H]1[C@@H]2C[C@H]1[C@H](N)C2 < CC(C)C(C)C=C=N
0, 3 ± 1, 22 ± 1, 27 ± 1

CCOC(C)(N)C(C)=O < C=C(O)C(C)(N)OCC < CCO[C@@]1(C)N[C@]1(C)O
0, 11 ± 1, 22 ± 1

CC1=CN=CNC1 < CC1C=NC=NC1 ≈ CC1=CNCN=C1 < C=C1C=NCNC1 < C=C(C)/C=N\C=N < CC1=CNC=[NH+][CH-]1
0, 5 ± 1, 5 ± 1, 11 ± 1, 19 ± 1, 37 ± 1

C/C=C\CC(S)/C(C)=C\C=O < CC1=C[C@H]2O[C@H](C)CC[C@@]12S ≈ C=C(C)C(S)(C=O)C/C=C\C < C/C=C\C/C(S)=C(C)\C=C\O < C/C=C\CC(=S)/C(C)=C\CO < C/C=C\C[C@@]1(S)C(C)=C[C@H]1O
0, 1 ± 1, 1 ± 1, 4 ± 1, 8 ± 1, 12 ± 1

C/C=C\C1(OC)SN1N < CC=C=C(OC)N(N)S < CC=C=C(OC)N([NH3+])[S-]
0, 17 ± 1, 40 ± 1

CC(=O)C#CC1=CC1 < CC(=O)C=C=C1C=C1 < O=C1CC1=C=C1CC1 < CC(=O)C1=C=C=CC1 < CC(O)=C=C1C2=CC12 < CC1=C=C=C2CC2O1
0, 3 ± 1, 16 ± 1, 22 ± 2, 40 ± 1, 47 ± 1

BC(F)(P)C(=C)C=O < F[C@@]1(P)[BH2-][C@]12C=[O+]C2 < BC1OC/C1=C(\F)P
0, 21 ± 1, 22 ± 1

CC(=S)C1=C(C)C(=S)C1 < C=C(C(C)=S)C(C)=C=S < C/C([S-])=C1/CC1(C)C#[S+]
0, 8 ± 1, 53 ± 1

C=C/C=C(/C)C(=C)CC < C/C=C1/CC(CC)=C1C < C=C(CC)C(C)=C=CC
0, 4 ± 1, 10 ± 1